Calculated barriers (electronic energies, gas phase; relative to separate molecules; closed-shell steps only)

reactant: CC1=NSCN1.O=C1OOC1=O
product: CC12NCSN1C(=O)OO2.[C-]#[O+]
barrier: 36.9 ± 0.9 kcal/mol

reactant: CC12CC=C1NO2
product: CC(=O)CC=C=N
barrier: 10.9 ± 2.1 kcal/mol

reactant: CC12CC=C1NO2
product: C=CC1=C(C)ON1
barrier: 17.7 ± 0.5 kcal/mol

reactant: C#CCC1COCN1SS
product: C#CCC1COC[NH+]1S[S-]
barrier: 33.8 ± 0.7 kcal/mol

reactant: C#CCC1COCN1SS
product: C#C/C=C/COCNSS
barrier: 71.4 ± 0.7 kcal/mol

reactant: C#CCC1COCN1SS
product: C#CCC(=C)N(CO)SS
barrier: 91.1 ± 0.7 kcal/mol

reactant: C/C(=[NH+]/[B-](F)(F)F)S(C)(=O)=O
product: CC(F)(NB(F)F)S(C)(=O)=O
barrier: 37.1 ± 0.8 kcal/mol

reactant: C/C(=[NH+]/[B-](F)(F)F)S(C)(=O)=O
product: C/C(=N/B(F)F)S(C)(=O)=O.F
barrier: 40.3 ± 0.8 kcal/mol

reactant: C/C(=[NH+]/[B-](F)(F)F)S(C)(=O)=O
product: C=S(=O)(O)/C(C)=[NH+]\[B-](F)(F)F
barrier: 65.3 ± 0.8 kcal/mol

reactant: CO/C(Cl)=N\C(=O)C=S
product: CO/C(C=S)=N\C(=O)Cl
barrier: 54.7 ± 0.6 kcal/mol

reactant: CO/C(Cl)=N\C(=O)C=S
product: CC=S.O=C=NC(=O)Cl
barrier: 78.0 ± 2.1 kcal/mol

reactant: CO/C(Cl)=N\C(=O)C=S
product: C=O.O=C(C=S)/N=C/Cl
barrier: 84.2 ± 0.6 kcal/mol

reactant: CO/C(Cl)=N\C(=O)C=S
product: OC1=CSCOC(Cl)=N1
barrier: 87.2 ± 0.6 kcal/mol

reactant: C=NC[C@H](O)[C@H](N)CC
product: C=NC.CCC(N)C=O
barrier: 48.4 ± 0.6 kcal/mol

reactant: C=NC[C@H](O)[C@H](N)CC
product: C=N/C=C/C(N)CC.O
barrier: 66.3 ± 0.6 kcal/mol

reactant: C=NC[C@H](O)[C@H](N)CC
product: C=NC/C=C(\N)CC.O
barrier: 76.2 ± 0.6 kcal/mol

reactant: C[C@H]1ONC(=S)[C@H](N)O1
product: C[C@H]1ON=C(S)[C@H](N)O1
barrier: 32.6 ± 0.6 kcal/mol

reactant: C[C@H]1ONC(=S)[C@H](N)O1
product: CC(=O)ON[C@H]1S[C@@H]1N
barrier: 50.0 ± 0.7 kcal/mol

reactant: C[C@H]1ONC(=S)[C@H](N)O1
product: CC(=O)ON/C(S)=C/N
barrier: 55.4 ± 0.6 kcal/mol

reactant: C[C@H]1ONC(=S)[C@H](N)O1
product: C=CONC(=S)C(N)O
barrier: 75.2 ± 0.6 kcal/mol

reactant: CB([SiH3])C/C(O)=N/NC#N
product: CB([SiH3])Cc1n[nH]c(=N)o1
barrier: 35.5 ± 0.7 kcal/mol

reactant: CB([SiH3])C/C(O)=N/NC#N
product: CB1C/C(=N/NC#N)O[SiH2]1.[H][H]
barrier: 45.7 ± 0.7 kcal/mol

reactant: CB([SiH3])C/C(O)=N/NC#N
product: C#N.CB([SiH3])CC(=O)N=N
barrier: 55.7 ± 0.7 kcal/mol

reactant: CB([SiH3])C/C(O)=N/NC#N
product: CB([SiH3])CC(=O)NNC#N
barrier: 62.8 ± 0.7 kcal/mol

reactant: O=C=NS[Si](O)(O)S
product: O=C1NS[Si](O)(O)S1
barrier: 33.3 ± 0.6 kcal/mol

reactant: O=C=NS[Si](O)(O)S
product: O=C=N[SH+][Si](O)(O)[S-]
barrier: 34.1 ± 0.6 kcal/mol

reactant: O=C=NS[Si](O)(O)S
product: O=C=N[Si](O)(O)SS
barrier: 34.5 ± 0.7 kcal/mol

reactant: O=C=NS[Si](O)(O)S
product: OC1=NS[Si](O)(O)S1
barrier: 41.0 ± 0.6 kcal/mol

reactant: O=C=NS[Si](O)(O)S
product: OC1=NS[Si](O)(S)O1
barrier: 49.2 ± 0.6 kcal/mol

reactant: C/N=C(\S)CCC1CN1
product: [CH2-]/[NH+]=C/CC/C(S)=N/C
barrier: 49.2 ± 0.7 kcal/mol

reactant: C/N=C(\S)CCC1CN1
product: CN/C(S)=C/CC1CN1
barrier: 61.6 ± 0.6 kcal/mol

reactant: C/N=C(\S)CCC1CN1
product: C=NCCC/C(S)=N/C
barrier: 74.2 ± 0.7 kcal/mol

reactant: C/N=C(\S)CCC1CN1
product: CCC1CN1.CN=C=S
barrier: 78.0 ± 0.7 kcal/mol

reactant: C[C@H]1[C@H]2C[C@]1(N)CCN2
product: C[C@H]1NCCC(=N)[C@H]1C
barrier: 82.8 ± 0.6 kcal/mol

reactant: C[C@H]1[C@H]2C[C@]1(N)CCN2
product: CCC1CC(=N)CCN1
barrier: 84.1 ± 0.6 kcal/mol

reactant: C[C@H]1[C@H]2C[C@]1(N)CCN2
product: C[C@H]1C=NCC[C@]1(C)N
barrier: 87.7 ± 0.6 kcal/mol

reactant: C[C@H]1[C@H]2C[C@]1(N)CCN2
product: CCN[C@@H]1CC(=N)[C@H]1C
barrier: 99.6 ± 0.6 kcal/mol

reactant: C=C[SiH2]C(C)OCCC
product: C=C[SiH](CC)OCCC
barrier: 56.3 ± 0.6 kcal/mol

reactant: C=C[SiH2]C(C)OCCC
product: C=CC(C)[SiH2]OCCC
barrier: 57.7 ± 0.7 kcal/mol

reactant: C=C[SiH2]C(C)OCCC
product: C=C[SiH2]C=C.CCCO
barrier: 66.3 ± 0.6 kcal/mol

reactant: C=C[SiH2]C(C)OCCC
product: C=CC.C=C[SiH2]C(C)O
barrier: 70.9 ± 0.6 kcal/mol

reactant: C=C[SiH2]C(C)OCCC
product: CCC[C@H]1CO[C@H](C)[SiH2]1
barrier: 85.7 ± 0.7 kcal/mol

reactant: C=C[SiH2]C(C)OCCC
product: CC[C@H]1O[C@@H](C)[SiH2][C@H]1C
barrier: 88.8 ± 0.7 kcal/mol